Calculated relative energies of isomers, kcal/mol (gas phase, no zero-point energy; best shapes found; machine-learned potential, ±0.7 kcal/mol)

isomer,energy
C/C=C(COC=O)\C(C)=N\C,0
CC1=CON(C)C(C)=C1CO,42
CC1=C2CO[C@@H](ON1C)[C@H]2C,62
C/C(=[N+](\C)[O-])[C@@]12CO[C@@H]1[C@H]2C,74

---

isomer,energy
O=C(Cl)C1=NCOC1,0
O/C(Cl)=C1\COC=N1,6
C=NC(C=O)C(=O)Cl,10
[O-]/C(Cl)=C1\COC=[NH+]1,17

---

isomer,energy
C[C@@H]1NNC[C@@H]1P,0
C=NNC(C)CP,7
C=C(P)C(C)NN,13
CNNC(C)C=P,19

---

isomer,energy
C=C(O)c1ocnc1CC,0
C=COc1ocnc1CC,17
C=NC1(CC)OC(=C)C1=O,32
C#CC1(O)OCN=C1CC,36
C=C1OC12OCN=C2CC,37
C=C1OC12OCN/C2=C/C,49